Easiest reactions found, calculated (gas phase, electronic energies; relative to the pair in contact; products in contact; closed-shell steps only; machine-learned potential, ±0.6 kcal/mol)

CC(=O)OCC(=O)O.O=P([O-])(O)O
1. CC(=O)O.O=C(O)COP(=O)([O-])O; activation energy 67.0 kcal/mol   ΔE -8.3 kcal/mol

---

CC(=O)O.O=P([O-])(O)O
1. C=C([O-])O.O=P(O)(O)O; activation energy 15.1 kcal/mol   ΔE 11.7 kcal/mol
2. CC(=O)OP(=O)([O-])O.O; activation energy 21.9 kcal/mol   ΔE -5.8 kcal/mol